Computed reactions, easiest found (electronic energies, gas phase; products apart; closed-shell steps only)

**CC(C)CC(=N)OCN(C)C**

| product | barrier (kcal/mol) | reaction energy (kcal/mol) |
|---|---|---|
| CC(C)CC#N.CN(C)CO | 62.7 ± 0.8 | 8.3 ± 0.8 |
| CC(C)C.CN(C)COC#N | 108.3 ± 0.8 | 23.9 ± 0.8 |
| CC(C)COCN(C)C.[C-]#[NH+] | 132.1 ± 0.9 | 39.3 ± 0.8 |

**CC(C)(C)COC(=N)CC=O**

| product | barrier (kcal/mol) | reaction energy (kcal/mol) |
|---|---|---|
| C=CO.CC(C)(C)COC#N | 51.0 ± 0.8 | 34.2 ± 0.8 |
| CC(C)(C)COC(=N)/C=C/O | 65.0 ± 0.8 | 4.1 ± 0.8 |
| CC(C)(C)CO.N=C=CC=O | 69.5 ± 0.8 | 32.4 ± 0.8 |
| CC(C)(C)CO.N#CCC=O | 70.0 ± 0.8 | 14.9 ± 0.8 |
| CC(C)(C)C=O.N[C]CC=O | 89.5 ± 0.8 | 54.1 ± 0.8 |
| C/C(=N\C=O)OCC(C)(C)C | 120.2 ± 0.8 | -6.6 ± 0.8 |

**CC(=N)OCC1CCC1**

| product | barrier (kcal/mol) | reaction energy (kcal/mol) |
|---|---|---|
| C=C1CCC1.CC(N)=O | 51.4 ± 0.7 | 5.0 ± 0.6 |
| C=C.C=CCOC(C)=N | 68.8 ± 2.1 | 23.6 ± 0.6 |
| C1=CCC1.COC(C)=N | 94.7 ± 2.1 | 30.2 ± 0.6 |
| C.N#COCC1CCC1 | 107.1 ± 0.6 | 24.8 ± 0.6 |

**CC(=O)NCC(=N)OCB(O)O**

| product | barrier (kcal/mol) | reaction energy (kcal/mol) |
|---|---|---|
| CC(=O)NCC1=[NH+][B-](O)(O)CO1 | 28.1 ± 0.8 | -4.3 ± 0.8 |
| C=C1NCC(N)(OCB(O)O)O1 | 55.2 ± 0.9 | 22.5 ± 0.8 |
| CC(=O)NCC#N.OCB(O)O | 68.1 ± 0.8 | 12.7 ± 0.8 |
| C=C(O)NCC(=N)OCB(O)O | 73.5 ± 0.8 | 24.9 ± 0.8 |
| C.N=C(CN=C=O)OCB(O)O | 87.2 ± 0.8 | 17.7 ± 0.8 |

**C#CCCOC(C)=N**

| product | barrier (kcal/mol) | reaction energy (kcal/mol) |
|---|---|---|
| C#CC=C.CC(N)=O | 56.0 ± 0.6 | 2.9 ± 0.6 |
| C#CCCO.CC#N | 64.5 ± 0.6 | 10.2 ± 0.6 |
| C#CCCOC(=C)N | 71.7 ± 0.6 | 12.1 ± 0.6 |
| C=C=CC(C)=N.C=O | 73.5 ± 0.6 | 21.3 ± 0.6 |
| CC1NC=C=CCO1 | 75.8 ± 0.6 | 17.7 ± 0.6 |
| C#CCCO.C=C=N | 82.8 ± 0.6 | 38.1 ± 0.6 |

**CP(C)CC(=N)OCBr**

| product | barrier (kcal/mol) | reaction energy (kcal/mol) |
|---|---|---|
| CP(C)CC(=O)NCBr | 59.5 ± 0.6 | -20.1 ± 0.6 |
| CP(C)C=C=N.OCBr | 79.7 ± 0.6 | 32.4 ± 0.6 |
| CP(C)C.N#COCBr | 109.1 ± 0.6 | 30.4 ± 0.6 |

**CC(=N)OCc1cccs1**

| product | barrier (kcal/mol) | reaction energy (kcal/mol) |
|---|---|---|
| C=C1SC=CC1NC(C)=O | 44.5 ± 0.7 | 1.9 ± 0.7 |
| C[C@]1(N)OC=C2SC=C[C@@H]21 | 63.0 ± 0.7 | 16.1 ± 0.7 |
| CC#N.OCc1cccs1 | 64.3 ± 0.7 | 10.7 ± 0.7 |
| C=C(N)OCc1cccs1 | 72.2 ± 0.7 | 15.7 ± 0.7 |
| C=C=N.OCc1cccs1 | 81.7 ± 0.7 | 38.6 ± 0.7 |
| CC(=N)O/C=C1/CC=CS1 | 90.3 ± 0.7 | 18.3 ± 0.7 |
| C.N#COCc1cccs1 | 107.1 ± 0.7 | 25.2 ± 0.7 |

**CCOC(C)=N**

| product | barrier (kcal/mol) | reaction energy (kcal/mol) |
|---|---|---|
| C=C.CC(N)=O | 49.5 ± 0.4 | 7.0 ± 0.4 |
| CCNC(C)=O | 56.9 ± 0.4 | -15.2 ± 0.4 |
| CC#N.CCO | 64.6 ± 0.4 | 11.9 ± 0.4 |
| C=C(N)OCC | 70.3 ± 0.4 | 12.2 ± 0.4 |
| C=C.CC(=N)O | 70.9 ± 0.4 | 17.6 ± 0.4 |
| C[C@H]1O[C@@]1(C)N | 76.4 ± 2.0 | 14.9 ± 0.4 |
| C=C=N.CCO | 81.3 ± 0.4 | 39.8 ± 0.4 |
| C.CCOC#N | 106.8 ± 0.4 | 25.0 ± 0.4 |